Loss of formic acid: 4 computed examples (electronic energies, gas phase; products apart; closed-shell steps only)

(reaction energy; kJ/mol)
- CC(S)(N=O)OCO → C/C(S)=N/O.O=CO: -127 ± 2
- CNOC=O → C=N.O=CO: -83 ± 1
- O=C(CO)C(O)O → O=CCO.O=CO: 18 ± 1
- CC(C)C(C)(N)C(O)O → CC(C)C(C)N.O=CO: 19 ± 3